Lowest calculated barriers found (electronic energies, gas phase; reactants and products apart; closed-shell steps only)

**CN/C(=N/N)N(C)OC**
* C/N=C(\N=N)NC.CO, ΔE = -57 ± 3 kJ/mol, Ea = 159 ± 9 kJ/mol  (loss of methanol)

* * *

**CC1=C2C[C@H](F)[C@@H]2C1**
* C=C(C)C1=CC(F)C1, ΔE = -140 ± 2 kJ/mol, Ea = 115 ± 2 kJ/mol  (ring opening)
* C=C1[C@H](F)[C@@H]2C[C@]12C, ΔE = -103 ± 2 kJ/mol, Ea = 212 ± 9 kJ/mol
* CC1=C2C=CC2C1.F, ΔE = 98 ± 2 kJ/mol, Ea = 297 ± 2 kJ/mol  (loss of hydrogen fluoride)
* CC1=CC[C@]12C[C@@H]2F, ΔE = -73 ± 2 kJ/mol, Ea = 301 ± 2 kJ/mol

* * *

**OC[C@]12C[C@H]1CN2**
* C=CCC(=N)CO, ΔE = -107 ± 2 kJ/mol, Ea = 170 ± 9 kJ/mol
* OCC1C=CCN1, ΔE = -112 ± 2 kJ/mol, Ea = 180 ± 2 kJ/mol
* CC1CN=C1CO, ΔE = -68 ± 2 kJ/mol, Ea = 318 ± 2 kJ/mol

* * *

**C/C=C(\O)Br.OCC1=C(PS)OO1**
* CC[C@](O)(Br)[C@]1(CO)OO/C1=P\S, ΔE = -149 ± 4 kJ/mol, Ea = 116 ± 4 kJ/mol  (addition)

* * *

**CCC(S)SN**
* CCC(=S)S.N, ΔE = 5 ± 2 kJ/mol, Ea = 236 ± 2 kJ/mol  (loss of ammonia)
* CCC(N)SS, ΔE = -49 ± 2 kJ/mol, Ea = 249 ± 2 kJ/mol
* C/C=C/SN.S, ΔE = 87 ± 2 kJ/mol, Ea = 251 ± 2 kJ/mol  (loss of hydrogen sulfide)

* * *

**CC(=N)CC(C)(N)C(C)C**
* C/C(N)=C\C(C)(N)C(C)C, ΔE = 22 ± 3 kJ/mol, Ea = 277 ± 3 kJ/mol  ([1,3] hydrogen shift)
* C.CC(C)C(C)(N)CC#N, ΔE = 8 ± 3 kJ/mol, Ea = 420 ± 3 kJ/mol  (loss of methane)

* * *

**COC(C)C(=O)CPC**
* CO[C@H](C)[C@@]1(O)CP1C, ΔE = 39 ± 3 kJ/mol, Ea = 226 ± 9 kJ/mol
* C=C(OPC)C(C)OC, ΔE = 20 ± 3 kJ/mol, Ea = 245 ± 3 kJ/mol  ([1,3] shift of a group)
* C/C=C(/O)CPC.C=O, ΔE = 86 ± 3 kJ/mol, Ea = 254 ± 3 kJ/mol  (loss of formaldehyde)
* C=PC.COC(C)C=O, ΔE = 129 ± 3 kJ/mol, Ea = 275 ± 3 kJ/mol

* * *

**C[C@H]1CN[C@@H](C)C1=O**
* CC1=C([O-])C(C)[NH2+]C1, ΔE = 156 ± 2 kJ/mol, Ea = 246 ± 2 kJ/mol  (hydrogen shift)
* C/C=C/NC(C)C=O, ΔE = 75 ± 2 kJ/mol, Ea = 284 ± 2 kJ/mol
* C=CC(=O)C(C)CN, ΔE = 58 ± 2 kJ/mol, Ea = 295 ± 2 kJ/mol
* C=NC(C)/C(O)=C\C, ΔE = 100 ± 2 kJ/mol, Ea = 303 ± 2 kJ/mol
* CC1=C(O)C(C)NC1, ΔE = 45 ± 2 kJ/mol, Ea = 327 ± 2 kJ/mol
* C=CCNC(C)C=O, ΔE = 112 ± 2 kJ/mol, Ea = 331 ± 2 kJ/mol
* CC1=C(O)C(C)CN1, ΔE = 46 ± 2 kJ/mol, Ea = 337 ± 2 kJ/mol  ([1,3] hydrogen shift)
* C[C@H]1CN2[C@@H](C)[C@]12O, ΔE = 162 ± 2 kJ/mol, Ea = 344 ± 2 kJ/mol
* C=CNCC(C)C=O, ΔE = 84 ± 2 kJ/mol, Ea = 345 ± 3 kJ/mol